Easiest reactions found, calculated (gas phase, no zero-point energy; reactants and products apart; closed-shell steps only; machine-learned potential)

C=C=CS(C)(=O)=O.C=P

| product | barrier (kcal/mol) | reaction energy (kcal/mol) | kind |
|---|---|---|---|
| CPCC#CS(C)(=O)=O | 16.5 ± 0.6 | -25.9 ± 0.6 | addition |
| CS(=O)(=O)C=C1CPC1 | 19.7 ± 0.6 | -45.2 ± 0.6 | [2+2] cycloaddition |
| C#CC(CP)S(C)(=O)=O | 20.8 ± 0.7 | -25.9 ± 0.6 | addition |
| C=[PH+]C(=C)C=S(C)(=O)[O-] | 20.8 ± 2.1 | 10.8 ± 2.1 | addition |
| C=C1CPC1S(C)(=O)=O | 28.9 ± 2.1 | -46.7 ± 0.6 | [2+2] cycloaddition |
| C=C=C=S(C)(=O)OPC | 36.0 ± 0.6 | 9.2 ± 0.6 | addition |


Nc1ccc(C(O)COC(F)(F)F)cc1

| product | barrier (kcal/mol) | reaction energy (kcal/mol) | kind |
|---|---|---|---|
| Nc1ccc(/C=C/OC(F)(F)F)cc1.O | 72.4 ± 1.1 | 11.7 ± 1.1 | loss of water |
| N=C1C=CC(C(O)COC(F)(F)F)=CC1 | 81.8 ± 1.1 | 27.6 ± 1.1 | hydrogen shift |
| NC1=CC[C@@]2(C=C1)O[C@H]2COC(F)(F)F | 83.5 ± 1.1 | 43.8 ± 1.1 |  |
| Nc1ccccc1.O=CCOC(F)(F)F | 84.2 ± 1.1 | 19.1 ± 1.1 |  |
| O[C@@H](COC(F)(F)F)C1=C[C@@H]2N[C@@H]2C=C1 | 92.4 ± 2.3 | 44.4 ± 1.1 |  |
| FC(F)F.Nc1ccc(C(O)C=O)cc1 | 109.3 ± 2.3 | 15.3 ± 1.1 |  |